Ring opening, calculated barrier and reaction energy (gas phase, no zero-point energy; machine-learned potential)

(barrier, reaction energy; kJ/mol)
NC1=C(CCl)NO1 → N=C(CCl)C(N)=O: 55 ± 2, -328 ± 2
OCC1=C=NC(=S)CO1 → C=C([S-])[N+]#CC(=O)CO: 92 ± 9, -46 ± 3
CSCC1O/C1=C/N → CSC/C=C(/[O-])C=[NH2+]: 102 ± 9, -56 ± 2
C=C(PO)C1(C)NN1S → C=C(PO)[C-](C)/[NH+]=N/S: 122 ± 9, -18 ± 3
COC1(N)C=C(C)C1 → C=C(C)/C=C(/N)OC: 131 ± 2, -40 ± 2
CSC1=NNC1C(=O)CF → CS/C(=C/C(=O)CF)N=N: 143 ± 3, +2 ± 3
CCNC1=NCC1 → C=NC(=C)NCC: 151 ± 2, +15 ± 2
CCC1(C)CC=C1O → C=C/C(O)=C(/C)CC: 163 ± 2, -28 ± 1
CN(Br)C1=NCC1 → C=NC(=C)N(C)Br: 165 ± 2, +17 ± 2